Calculated reaction path (electronic energies, gas phase; ±0.7 kcal/mol)

C[C@H]1/C(=N\[SiH3])CC[C@]1(C)Cl → CC1=C(C)/C(=N\[SiH3])CC1.Cl (loss of hydrogen chloride)

Reactant (Å):
C -0.391 0.916 -1.343
C 0.389 0.307 -0.175
C -0.491 0.312 1.076
N -0.794 1.294 1.812
Si -0.257 2.934 1.731
C -1.012 -1.095 1.315
C -0.550 -1.900 0.104
C 0.710 -1.180 -0.379
C 1.173 -1.587 -1.759
Cl 2.045 -1.586 0.788
H -0.703 1.929 -1.089
H -1.289 0.342 -1.572
H 0.224 0.969 -2.239
H 1.297 0.885 -0.013
H 0.863 3.180 0.788
H 0.175 3.329 3.082
H -1.403 3.765 1.314
H -2.090 -1.086 1.462
H -0.557 -1.467 2.234
H -0.356 -2.949 0.316
H -1.292 -1.851 -0.698
H 1.411 -2.649 -1.774
H 2.061 -1.029 -2.054
H 0.383 -1.399 -2.486

Transition state (Å), 47.5 kcal/mol above it:
C 0.448 1.315 -1.165
C 0.283 0.169 -0.201
C -0.489 0.272 1.096
N -0.964 1.284 1.675
Si -0.952 2.986 1.393
C -0.581 -1.144 1.634
C -0.481 -2.026 0.395
C 0.201 -1.189 -0.628
C 0.493 -1.672 -1.987
Cl 2.650 -1.597 0.292
H 0.815 2.199 -0.648
H -0.499 1.567 -1.642
H 1.172 1.066 -1.937
H 1.364 -0.186 0.197
H 0.429 3.510 1.330
H -1.648 3.632 2.517
H -1.658 3.333 0.141
H -1.483 -1.286 2.220
H 0.292 -1.312 2.268
H 0.006 -2.986 0.533
H -1.477 -2.207 -0.035
H 0.692 -2.739 -1.993
H 1.329 -1.138 -2.427
H -0.401 -1.465 -2.588

Product (Å), at 8.5 kcal/mol:
C 0.387 1.351 -1.174
C -0.076 0.172 -0.385
C -0.611 0.297 0.991
N -0.829 1.331 1.692
Si -0.654 3.029 1.500
C -0.876 -1.109 1.504
C -0.633 -2.031 0.308
C -0.092 -1.125 -0.765
C 0.347 -1.702 -2.066
Cl 3.080 -1.248 0.730
H 1.070 1.963 -0.584
H -0.453 1.987 -1.455
H 0.906 1.051 -2.081
H 1.964 -0.785 0.287
H 0.771 3.415 1.572
H -1.370 3.683 2.608
H -1.222 3.551 0.236
H -1.881 -1.170 1.912
H -0.180 -1.312 2.319
H 0.076 -2.832 0.527
H -1.550 -2.511 -0.042
H 1.167 -2.406 -1.905
H 0.675 -0.947 -2.774
H -0.470 -2.267 -2.516

Changing bonds at start, saddle and product (Å; atoms numbered as listed): C2-H14 1.09, 1.21, 2.35; C8-Cl10 1.82, 2.65, 3.51; Cl10-H14 2.70, 1.91, 1.29